Calculated relative energies of isomers, kcal/mol (gas phase, electronic energies; best shapes found; from a machine-learned potential)

COP1CC=C1C(=O)F < COP1CC=C=C(F)O1 < COP1OC(F)=C2CC21
0.0, 28.4 ± 0.6, 31.8 ± 0.6

---

C=C1S[C@@H](C)O[C@H]1CC < C=C(/C=C/C)SC(C)O < C=CSC(=C)C(O)CC < C=COC(CC)C(C)=S < C=C=C(CC)OC(C)S
0.0, 11.6 ± 0.7, 16.4 ± 0.7, 17.4 ± 0.7, 31.9 ± 0.6

---

C#COC1=CCC(Cl)N1 < C#COC#CCC(N)Cl < NC(Cl)CC1=C=[O+][C-]=C1
0.0, 42.6 ± 0.6, 55.8 ± 2.1

---

O=CNN=C=NC(=O)F < N#CN1OC(F)NC1=O < N#CN(OC=N)C(=O)F
0.0, 12.1 ± 0.6, 26.1 ± 0.6

---

O=C1CCCSC1=S < O=C1SC12CCCS2 < S=C1OC12CCCS2
0.0, 4.3 ± 0.6, 19.0 ± 0.6

---

C=CC(Br)C(C)=O < C=C1OCCC1Br < C=C1CC(Br)CO1 < BrCC1=CCCO1 < C=C=C(Br)CCO < CC1=[O+][CH-]CC1Br
0.0, 0.5 ± 0.5, 1.0 ± 0.5, 1.6 ± 0.5, 28.5 ± 0.5, 40.4 ± 0.5